Lowest calculated barriers found (gas phase, no zero-point energy; products apart)

# C=C(C#N)CO/C=C\C(F)(F)F

| product | barrier (kJ/mol) | reaction energy (kJ/mol) | kind |
|---|---|---|---|
| C=C(C#N)CC(C=O)C(F)(F)F | 141 ± 4 | -84 ± 4 | [3,3] sigmatropic shift |
| N=C=C1CO/C(=C\C(F)(F)F)C1 | 343 ± 4 | 18 ± 4 |  |
| C=C(C#N)COC=C=C(F)F.F | 349 ± 4 | 179 ± 4 | loss of hydrogen fluoride |


# C=CCO/C=C/c1ccccc1

| product | barrier (kJ/mol) | reaction energy (kJ/mol) | kind |
|---|---|---|---|
| C=CCC(C=O)c1ccccc1 | 126 ± 2 | -65 ± 2 | [3,3] sigmatropic shift |


# NCC(=S)Cl

| product | barrier (kJ/mol) | reaction energy (kJ/mol) | kind |
|---|---|---|---|
| N[C@H]1S[C@H]1Cl | 173 ± 1 | 3 ± 1 |  |
| Cl.S=C1CN1 | 197 ± 2 | 137 ± 2 | loss of hydrogen chloride |
| Cl.NC=C=S | 204 ± 2 | 104 ± 1 | loss of hydrogen chloride |
| SC1(Cl)CN1 | 214 ± 2 | 75 ± 1 |  |
| N/C=C(/S)Cl | 238 ± 1 | -8 ± 1 | [1,3] hydrogen shift |
| NC1(Cl)CS1 | 251 ± 1 | 6 ± 1 |  |


# O=C(Br)C1CP1

| product | barrier (kJ/mol) | reaction energy (kJ/mol) | kind |
|---|---|---|---|
| O=C=CCPBr | 167 ± 2 | -8 ± 2 |  |
| Br.O=C=C1CP1 | 181 ± 2 | 155 ± 2 | loss of hydrogen bromide |
| Br.O=C1C2CP12 | 189 ± 2 | 132 ± 2 | loss of hydrogen bromide |
| O[C@]1(Br)[C@@H]2CP21 | 208 ± 2 | 92 ± 2 |  |
| C=[PH]=CC(=O)Br | 237 ± 9 | 120 ± 2 | ring opening |
| O=C1CPC1Br | 281 ± 2 | 23 ± 2 |  |
| O/C(Br)=C1/CP1 | 316 ± 2 | 121 ± 2 | [1,3] hydrogen shift |